Calculated barriers for different R in [R]C(Br)CC (gas phase, no zero-point energy; closed-shell steps only; lowest routes found; machine-learned potential)

R = methoxymethyl: CCC(Br)COC → COCCC(C)Br

| R | barrier (kcal/mol) | reaction energy (kcal/mol) |
|---|---|---|
| tert-butyl | 60.7 ± 0.6 | 1.0 ± 0.6 |
| carbamoyl | 61.3 ± 0.5 | -1.7 ± 0.5 |
| isopropyl | 61.7 ± 0.5 | -0.4 ± 0.5 |
| methoxymethyl | 63.0 ± 0.5 | -1.6 ± 0.5 |
| acetyl | 64.4 ± 0.5 | -2.2 ± 0.5 |
| aminomethyl | 64.8 ± 0.4 | 0.9 ± 0.4 |
| propynyl | 65.6 ± 0.5 | -2.8 ± 0.5 |
| 2-oxopropyl | 66.2 ± 0.6 | -2.0 ± 0.6 |
| formyl | 67.2 ± 0.4 | -1.7 ± 0.4 |
| H | 67.7 ± 0.3 | -2.4 ± 0.3 |
| trifluoromethoxy | 70.8 ± 0.7 | -0.7 ± 0.6 |
| chloro | 71.5 ± 0.4 | -3.8 ± 0.3 |
| bromo | 71.7 ± 0.4 | -4.6 ± 0.3 |
| fluoro | 72.7 ± 0.4 | -0.2 ± 0.3 |
| methylsulfonyl | 73.2 ± 0.6 | -2.5 ± 0.6 |